Isomers by computed energy, kcal/mol (gas phase, electronic energies; best shapes found; ±0.5 kcal/mol)

CC1(C(N)=O)CO1 < C=C(CO)C(=N)O < CC1(C(=N)O)CO1 < CC1(CO)NC1=O
0.0, 4.9, 13.1, 24.0